Isomers, calculated energies in kJ/mol (gas phase, electronic energies; best shapes found)

| isomer | energy |
|---|---|
| C=NN/C(=C\C)N=O | 0 |
| C=N/N=C(\CC)N=O | 2 ± 2 |
| C/C=C(N=O)\N=N\C | 30 ± 2 |
| C=C/C(N=O)=N\NC | 31 ± 2 |
| CC1C(N=O)=NN1C | 55 ± 9 |